Addition, calculated barrier and reaction energy (gas phase, electronic energies; relative to separate molecules; closed-shell steps only; ±3 kJ/mol)

barrier, reaction energy in kJ/mol
BC.S=C=NCOc1ccccc1 → CBC1C=CCC=C1OCN=C=S: 163, -8
C=CO.S=C=NCS → O=CC/C(S)=N/CS: 85, -60
C=CO.S=C=NCc1ccccc1 → C=COC1C=CC=C(CN=C=S)C1: 277, +76
CC(C)CN=C=S.c1ccncc1 → CC(C)/C=N/C(=S)C1C=CC=NC1: 249, +93
N#CCCN=C=S.O=CO → N=C(CCN=C=S)OC=O: 91, -5
CN.COC(=O)CN=C=S → CNC(O)(CN=C=S)OC: 146, -9
CC(=O)O.S=C=NCS → CC(=O)O/C(S)=N\CS: 94, +24
C=CC=C.S=C=NCc1cccs1 → C=CCCC1C=CS/C1=C\N=C=S: 171, -31
C1=CPOC1.CSN(C)C=O → CSN(C)[C@@H](O)[C@H]1C=COP1: 190, -16
C=P.S=C=NCc1ccccc1 → C=PN(C=S)Cc1ccccc1: 162, -103
O=CCN=C=S.c1c[nH]cn1 → O=C/C=N/C(=S)C1CN=CN1: 184, +39
CC#CCN=C=S.O=CO → C/C=C(\CN=C=S)OC=O: 144, -105
FC(F)CN=C=S.O=CO → O=COS/C=N/CC(F)F: 315, +79
C=CC(=C)C.CCCN=C=S → C=C(C)C(C)C(=S)/N=C\CC: 164, -36
Cc1ccc(C=C=O)cc1.[CH]N=O → CC1=CC/C(=C/C(=O)C#[N+][O-])C=C1: 247, +3